[R]C(C)=O with hydrogen chloride (addition): calculated barriers against R (electronic energies, gas phase; relative to separate molecules; lowest routes found; ±0.5 kcal/mol)

R = amino: CC(N)=O.Cl → CC(N)(O)Cl

barrier, kcal/mol
CC=O.Cl → CC(O)Cl: 22
CC(=O)OC(F)(F)F.Cl → CC(O)(Cl)OC(F)(F)F: 31
CC(=O)O.Cl → CC(O)(O)Cl: 24
C=CCC(C)=O.Cl → C=CCC(C)(O)Cl: 24
CC(C)=O.Cl → CC(C)(O)Cl: 24
CC#CC(C)=O.Cl → CC#CC(C)(O)Cl: 26
CC(=O)[SiH3].Cl → CC(O)([SiH3])Cl: 14
CC(=O)CCO.Cl → CC(O)(Cl)CCO: 27
CC(N)=O.Cl → CC(N)(O)Cl: 14
CC(=O)c1ccc(C(F)(F)F)cc1.Cl → CC(O)(Cl)c1ccc(C(F)(F)F)cc1: 26
CC(=O)Br.Cl → CC(O)(Cl)Br: 37